Ring closure (ring of 6), calculated (electronic energies, gas phase; closed-shell steps only; machine-learned potential, ±0.6 kcal/mol)

(reaction energy; kcal/mol)
CC(=O)[n+]1ccccc1Br>>CC1=[N+]2C=CC(C=C2Br)O1  60.7
C=C(C=C=C=O)CCl>>ClCC1=CC#COC1  57.8
C=C(S)C#CC(=S)CC>>CCC1=C=C=C(S)CS1  27.9
C=C/C(S)=C\C#N>>SC1=CCN=C=C1  47.7